Lowest calculated barriers found (electronic energies, gas phase; products apart; closed-shell steps only; machine-learned potential)

**N/N=C/CF**
1. N.N#CCF; energy change -0.63 ± 0.02 eV; barrier 2.61 ± 0.02 eV
2. C=CN=N.F; energy change 0.61 ± 0.02 eV; barrier 2.84 ± 0.02 eV
3. NN/C=C/F; energy change 0.50 ± 0.02 eV; barrier 2.89 ± 0.02 eV
4. N=NCCF; energy change 0.23 ± 0.02 eV; barrier 2.99 ± 0.02 eV
5. C=C=NN.F; energy change 0.96 ± 0.02 eV; barrier 3.47 ± 0.02 eV

**C=CC1NO1**
1. C=CC(N)=O; energy change -3.06 ± 0.02 eV; barrier 1.72 ± 0.09 eV
2. C=C/C=[NH+]/[O-]; energy change -0.47 ± 0.02 eV; barrier 1.78 ± 0.09 eV

**N/N=C/c1ccc(N)cc1**
1. N.N#Cc1ccc(N)cc1; energy change -0.83 ± 0.03 eV; barrier 2.62 ± 0.03 eV
2. N=C1C=CC(/C=N/N)=CC1; energy change 1.14 ± 0.03 eV; barrier 3.56 ± 0.03 eV